Calculated reactions, lowest barriers found (gas phase, electronic energies; products apart; closed-shell steps only; machine-learned potential)

reaction, reaction energy, barrier (kJ/mol)
C=NC(C)P(C)C -> C/C=N/C.C=PC | 113 ± 2 | 179 ± 2
C=NC(C)P(C)C -> C/C=N/CP(C)C | -12 ± 2 | 201 ± 2
C=NC(C)P(C)C -> CC1NCCP1C | -51 ± 2 | 281 ± 2
C=NC(C)P(C)C -> C/N=C(/C)P(C)C | -5 ± 2 | 330 ± 2
CCN=C=CSC(C)O -> CC/N=C1/CS1.CC=O | 40 ± 3 | 136 ± 3
CCN=C=CSC(C)O -> CC=O.CC[NH+]=C=C[S-] | 138 ± 3 | 149 ± 3
CCN=C=CSC(C)O -> CC/N=C\C=S.CC=O | 45 ± 3 | 183 ± 3
CCN=C=CSC(C)O -> CC=O.CCN=C=CS | 66 ± 3 | 213 ± 3
CCN=C=CSC(C)O -> C=CO.CC/N=C\C=S | 84 ± 3 | 225 ± 3
C=C1CCC1CBr -> C=C1CCC(Br)C1 | -92 ± 2 | 228 ± 2
C=C1CCC1CBr -> C=C1CCCC1Br | -91 ± 2 | 247 ± 3
C=C1CCC1CBr -> C#CCCCCBr | 31 ± 2 | 456 ± 2
C[C@@H]1[C@H]2CC(=O)CS[C@@H]1C2 -> CC1C2C[CH-][S+]1CC(=O)C2 | 132 ± 3 | 249 ± 9
O=C=C1C(=O)C12CN2 -> O=C=C=C=O.[C]1CN1 | 69 ± 2 | 99 ± 2
O=C=C1C(=O)C12CN2 -> N=C1CC(=C=O)C1=O | -205 ± 2 | 168 ± 4
O=CC#CC(=S)C(F)S -> O=CC#C[C@@]1(S)S[C@@H]1F | 16 ± 3 | 140 ± 9
O=CC#CC(=S)C(F)S -> FC=S.O=CC=C=C=S | 63 ± 3 | 180 ± 3
O=CC#CC(=S)C(F)S -> O=C/C=C1/SC(F)C1=S | -102 ± 3 | 190 ± 9
O=CC#CC(=S)C(F)S -> O=C=C=C=C(S)C(F)S | 7 ± 3 | 193 ± 3
O=CC#CC(=S)C(F)S -> F.O=CC#CC(=S)C=S | 38 ± 3 | 206 ± 3
O=CC#CC(=S)C(F)S -> O=CC1=C=C(S)C(F)S1 | 69 ± 9 | 229 ± 3